Lowest calculated barriers found (electronic energies, gas phase; reactants and products apart; closed-shell steps only; machine-learned potential)

reaction, barrier, reaction energy (kcal/mol)
CS(=O)/C=C\C#N.F>>C[S+](O)[CH-]C(F)C#N  22.7 ± 0.6  12.0 ± 0.6
CS(=O)/C=C\C#N.F>>CS(=O)/C=C\C(=N)F  46.6 ± 0.6  -5.7 ± 0.6
CS(=O)/C=C\C#N.F>>CS(=O)C(F)CC#N  51.6 ± 0.6  -13.6 ± 0.6
CS(=O)/C=C\C#N.F>>CS(=O)CC(F)C#N  57.3 ± 0.6  -10.1 ± 0.6
CS(=O)/C=C\C#N.F>>CS(=O)C(F)C=C=N  60.0 ± 0.6  11.3 ± 0.6
C=COC.N#C/C=C/C=O>>CO[C@H]1C[C@H](C#N)C=CO1  17.6 ± 0.7  -33.7 ± 0.7
C=COC.N#C/C=C/C=O>>COCCC(C#N)C=C=O  38.6 ± 0.8  -17.9 ± 0.7
C=COC.N#C/C=C/C=O>>CO[C@H](C)[C@H](C#N)C=C=O  45.0 ± 0.8  -20.9 ± 0.7
C=COC.N#C/C=C/C=O>>CO[C@H]1CN=C=C[C@H]1C=O  46.5 ± 0.7  21.5 ± 0.7
C=COC.N#C/C=C/C=O>>CO[C@H]1CN=C=C[C@@H]1C=O  48.2 ± 0.7  21.5 ± 0.7
C=COC.N#C/C=C/C=O>>C=C(OC)C(C=O)C=C=N  68.8 ± 0.7  1.1 ± 0.7
CN(C)/C=C/C#N.S>>CN(C)C(S)CC#N  28.9 ± 0.6  -11.8 ± 0.6
CN(C)/C=C/C#N.S>>CN(C)C(S)C=C=N  39.0 ± 0.6  14.5 ± 0.6
NNC/C(O)=C\O>>NNCC(O)C=O  48.1 ± 0.5  -6.7 ± 0.5
NNC/C(O)=C\O>>NN/C=C(/O)C=O.[H][H]  60.4 ± 0.5  22.1 ± 0.5
NNC/C(O)=C\O>>N.N=C/C(O)=C\O  65.5 ± 0.5  -17.4 ± 0.5
NNC/C(O)=C\O>>NNC=C=CO.O  90.0 ± 0.5  28.0 ± 0.5
NNC/C(O)=C\O>>CNN.O=C=CO  100.0 ± 0.5  34.3 ± 0.5
CCC(C)C(C)(C)OC>>C=C(C)C(C)CC.CO  66.0 ± 0.4  16.1 ± 0.4
CCC(C)C(C)(C)OC>>C=O.CCC(C)C(C)C  87.5 ± 2.0  11.9 ± 0.4
CCC(C)C(C)(C)OC>>C=C(C)OC.CCCC  110.0 ± 0.4  17.6 ± 0.4
CCC(C)C(C)(C)OC>>C=C.CCC(C)(C)OC  117.2 ± 0.5  24.6 ± 0.4
C[C@@](Cl)(C#N)[C@@](C)(N)S>>C[C@@](Cl)(C#N)[C@@](C)([NH3+])[S-]  29.8 ± 0.6  17.3 ± 0.6
C[C@@](Cl)(C#N)[C@@](C)(N)S>>C[C@@](N)(Cl)[C@@](C)(S)C#N  36.3 ± 0.7  -5.3 ± 0.6
C[C@@](Cl)(C#N)[C@@](C)(N)S>>CC(Cl)=C=N.CC(N)=S  43.9 ± 0.6  31.4 ± 0.6
C[C@@](Cl)(C#N)[C@@](C)(N)S>>CC(=N)C(C)(Cl)C#N.S  44.6 ± 0.6  15.3 ± 0.6
C[C@@](Cl)(C#N)[C@@](C)(N)S>>CC(=N)S.CC(Cl)=C=N  50.1 ± 0.6  41.5 ± 0.6
C[C@@](Cl)(C#N)[C@@](C)(N)S>>C[C@@]1(Cl)C(=N)S[C@]1(C)N  61.2 ± 0.6  2.6 ± 0.6